Easiest reactions found, calculated (gas phase, no zero-point energy; products apart; closed-shell steps only; from a machine-learned potential, ±2 kJ/mol)

**CCSCCNC**

| product | reaction energy (kJ/mol) | barrier (kJ/mol) |
|---|---|---|
| C=CSCC.CN | +71 | 263 |
| C=C.CNCCS | +101 | 323 |
| C=NC.CCSC | +78 | 441 |